Isomers by computed energy, kJ/mol (gas phase, no zero-point energy; best shapes found; ±2 kJ/mol)

isomer,energy
CCC#CCN,0
CC/C=C1\CN1,39
CCC1=[C-]C[NH2+]1,244
CC=C=[C-]C[NH3+],250

---

isomer,energy
O=[N+]([O-])c1cn[nH]n1,0
O=NOc1cnn[nH]1,14
O=[N+]([O-])c1cnn[nH]1,18
[N-]=[N+]=CC(=N)[N+](=O)[O-],73
[O-]N(O)C1=[N+]=NN=C1,116

---

isomer,energy
CC#CCC(=O)N=[N+]=[N-],0
CC#CCc1nnno1,56
CC1=C=CC(N=[N+]=[N-])O1,216

---

isomer,energy
COC(O)COC(=O)SC,0
COC(=S)OCC(O)OC,66
CO[C@@H]1CO[C@](S)(OC)O1,94